Calculated relative energies of isomers, kcal/mol (electronic energies, gas phase; best shapes found; ±0.6 kcal/mol)

| isomer | energy |
|---|---|
| C=C(S)C1=CCC1=O | 0.0 |
| O=C1CC/C1=C1/CS1 | 5.2 |
| S=C1COC2=C1CC2 | 11.2 |
| OC1=C(C2=CS2)CC1 | 36.7 |

| isomer | energy |
|---|---|
| N=C(N)C(=N)C(=O)N=O | 0.0 |
| N=C1C(N)=NOC1N=O | 27.4 |
| N=c1[nH]oc(N=O)c1N | 28.2 |
| N=C1C(N)=[NH+]O/C1=N/[O-] | 44.4 |

| isomer | energy |
|---|---|
| COC1=N[C@@H](O)C[C@]1(F)CF | 0.0 |
| COC(=O)C(F)(CF)CC=N | 0.9 |
| CO[C@]1(O)N=CC[C@]1(F)CF | 3.7 |

| isomer | energy |
|---|---|
| CSN(C)CC1CC1=O | 0.0 |
| C#CC(O)CN(C)SC | 6.3 |
| C=C1OC1CN(C)SC | 6.6 |